Calculated reactions, lowest barriers found (gas phase, no zero-point energy; products apart; closed-shell steps only; machine-learned potential)

reactant: C=C(CN)C(C)=S
product: C=C=C(C)S.C=N
reaction energy: 41.1 ± 0.5 kcal/mol
barrier: 52.3 ± 0.5 kcal/mol

reactant: C=C(CN)C(C)=S
product: C=C1SC1(C)CN
reaction energy: 7.1 ± 0.5 kcal/mol
barrier: 65.8 ± 0.5 kcal/mol

reactant: CC1C/C(=N\[SiH3])CO1
product: C=CC/C(CO)=N\[SiH3]
reaction energy: 10.9 ± 0.6 kcal/mol
barrier: 68.8 ± 0.6 kcal/mol

reactant: CC1C/C(=N\[SiH3])CO1
product: C/C=C/C(CO)=N\[SiH3]
reaction energy: 7.0 ± 0.6 kcal/mol
barrier: 70.0 ± 0.6 kcal/mol

reactant: CC1C/C(=N\[SiH3])CO1
product: CC1CC(N[SiH3])=CO1
reaction energy: 0.5 ± 0.6 kcal/mol
barrier: 74.8 ± 0.6 kcal/mol

reactant: CC1C/C(=N\[SiH3])CO1
product: C=C(CC(C)=O)N[SiH3]
reaction energy: -9.0 ± 0.6 kcal/mol
barrier: 84.6 ± 2.1 kcal/mol

reactant: CC1C/C(=N\[SiH3])CO1
product: C[C@@]12C[C@]1(N[SiH3])CO2
reaction energy: 32.0 ± 0.6 kcal/mol
barrier: 85.7 ± 0.6 kcal/mol

reactant: CC1C/C(=N\[SiH3])CO1
product: [SiH3]N[C@]12CO[C@H](C1)C2
reaction energy: 17.6 ± 0.6 kcal/mol
barrier: 98.6 ± 0.6 kcal/mol